Calculated reactions and barriers (electronic energies, gas phase; reactants and products apart; closed-shell steps only; from a machine-learned potential)

CO/C=C/[CH:3]=[CH2:2].O=C(F)CC(=O)[NH2:1]>>CO/C=C/[CH:3]([NH:1]C(=O)CC(=O)F)[CH3:2]
broken N1–H4; formed N1–C3, H4–C2
Ea = 261 ± 4 kJ/mol, reaction energy -62 ± 4 kJ/mol

CC[C:1](F)=[O:2].C[N:3](C)[CH3:4]>>CC[C:1](F)([O:2][CH3:4])[N:3](C)C
broken N3–C4; formed C1–N3, O2–C4
Ea = 293 ± 3 kJ/mol, reaction energy +5 ± 3 kJ/mol

CC[C:1](=O)[F:2].C[N:3](C)[CH3:4]>>CC[C:1](=O)[N:3](C)C.[F:2][CH3:4]
broken C1–F2, N3–C4; formed C1–N3, F2–C4
Ea = 300 ± 3 kJ/mol, reaction energy 0 ± 3 kJ/mol

CC[C:1](F)=[O:2].CN(C)[CH3:3]>>CC[C:1](F)([OH:2])[CH2:3]N(C)C
broken C3–H4; formed C1–C3, O2–H4
Ea = 318 ± 9 kJ/mol, reaction energy -38 ± 3 kJ/mol

CC[C:1](=O)[F:2].C[N:3](C)[CH3:4]>>CC[C:1](=O)[CH3:4].C[N:3](C)[F:2]
broken C1–F2, N3–C4; formed C1–C4, F2–N3
Ea = 403 ± 3 kJ/mol, reaction energy +193 ± 3 kJ/mol

CC(C=[CH2:4])=[CH2:3].CN(C)C[C:1](F)=[O:2]>>CC1=C[CH2:4][C:1](F)(CN(C)C)[O:2][CH2:3]1
formed C1–C4, O2–C3
Ea = 131 ± 4 kJ/mol, reaction energy -71 ± 4 kJ/mol

C=C(C)[CH:3]=[CH2:4].CN(C)[CH2:1]C(F)=[O:2]>>C=C(C)[CH:3]([O:2]/C(F)=[CH:1]/N(C)C)[CH3:4]
broken C1–H5; formed O2–C3, H5–C4
Ea = 181 ± 4 kJ/mol, reaction energy +46 ± 4 kJ/mol

CC(C)(C)[CH2:1][C:2](=O)[F:3]>>CC(C)(C)[CH:1]=[C:2]=O.[FH:3]
broken C1–H4, C2–F3; formed F3–H4
Ea = 253 ± 2 kJ/mol, reaction energy +133 ± 2 kJ/mol

C[C:3](C)([CH2:1]C(F)=[O:2])[CH3:4]>>C[C:3](C)=[CH2:4].FC(=[CH2:1])[OH:2]
broken C1–C3, C4–H5; formed O2–H5
Ea = 283 ± 2 kJ/mol, reaction energy +198 ± 2 kJ/mol

CC(C)(C[C:1](=O)[F:2])[CH3:3]>>CC1(C)C[C:1](=O)[CH2:3]1.[FH:2]
broken C1–F2, C3–H4; formed C1–C3, F2–H4
Ea = 330 ± 2 kJ/mol, reaction energy +125 ± 2 kJ/mol

CC(C)(C)[CH2:1]C(F)=[O:2]>>CC(C)(C)/[CH:1]=C(\F)[OH:2]
broken C1–H3; formed O2–H3
Ea = 331 ± 2 kJ/mol, reaction energy +111 ± 2 kJ/mol

CC(C)(C)[CH2:1][C:2](=O)[F:3]>>CC(C)(C)[CH2:1][F:3].[O+]#[C-:2]
broken C1–C2, C2–F3; formed C1–F3
Ea = 392 ± 2 kJ/mol, reaction energy +83 ± 2 kJ/mol

CC(C)(C[C:1](F)=[O:2])[CH3:3]>>CC1(C)C[C:1](F)([OH:2])[CH2:3]1
broken C3–H4; formed C1–C3, O2–H4
Ea = 396 ± 2 kJ/mol, reaction energy +89 ± 2 kJ/mol

C[C@H]1S[C@@]1(F)[NH2:1].O=[C:2](CCF)[Cl:3]>>C[C@H]1S[C@@]1(F)[NH:1][C:2](=O)CCF.[ClH:3]
broken N1–H4, C2–Cl3; formed N1–C2, H4–Cl3
Ea = 76 ± 4 kJ/mol, reaction energy -47 ± 4 kJ/mol

C[C@H]1S[C@:1]1([NH2:2])[F:3].FCC[C:5](Cl)=[O:4]>>CC1S[C:1]1=[NH:2].FCC[C:5](Cl)([F:3])[OH:4]
broken C1–F3, N2–H6; formed F3–C5, H6–O4
Ea = 120 ± 4 kJ/mol, reaction energy +49 ± 4 kJ/mol

C[C@H]1S[C@@]1(F)[NH2:1].FCC[C:3](Cl)=[O:2]>>C[C@H]1S[C@@]1(F)[NH:1][C@:3](Cl)(CCF)[OH:2]
broken N1–H4; formed N1–C3, H4–O2
Ea = 156 ± 4 kJ/mol, reaction energy -19 ± 4 kJ/mol

C[C@H]1S[C@@]1(F)[NH2:1].FCC[C:3](Cl)=[O:2]>>C[C@H]1S[C@@]1(F)[NH:1][C@@:3](Cl)(CCF)[OH:2]
broken N1–H4; formed N1–C3, H4–O2
Ea = 182 ± 4 kJ/mol, reaction energy -21 ± 4 kJ/mol

O=C(F)C[SiH3:1].[FH:2]>>O=C(F)C[SiH2:1][F:2].[H:3][H:4]
broken Si1–H3, F2–H4; formed Si1–F2, H3–H4
Ea = 141 ± 2 kJ/mol, reaction energy -114 ± 2 kJ/mol

F[C:1](C[SiH3])=[O:2].[FH:3]>>F[C:1](C[SiH3])([OH:2])[F:3]
broken F3–H4; formed C1–F3, O2–H4
Ea = 155 ± 2 kJ/mol, reaction energy -19 ± 2 kJ/mol

O=[C:2](F)[CH2:1][SiH3].[FH:3]>>O=[C:2](F)[F:3].[SiH3][CH3:1]
broken C1–C2, F3–H4; formed C1–H4, C2–F3
Ea = 319 ± 2 kJ/mol, reaction energy +34 ± 2 kJ/mol

O=C1CCC=[N:1]C[CH2:2]1>>[O-]C1=[CH:2]C[NH+:1]=CCC1
broken C2–H3; formed N1–H3
Ea = 271 ± 3 kJ/mol, reaction energy +189 ± 3 kJ/mol

C1=NC[CH2:2]C(=[O:1])CC1>>C1=NC[CH:2]=C([OH:1])CC1
broken C2–H3; formed O1–H3
Ea = 280 ± 2 kJ/mol, reaction energy +44 ± 2 kJ/mol

C1C[N:4]=[CH:3]C[CH2:2]C1=[O:1]>>C1C[NH:4][CH:3]2C[CH:2]=C1[O:1]2
broken C2–H5; formed O1–C3, N4–H5
Ea = 351 ± 2 kJ/mol, reaction energy +149 ± 2 kJ/mol

O=C1C[CH2:1]C=N[CH2:2][CH2:3]1>>O=C(C/[CH:1]=C\N=[CH2:2])[CH3:3]
broken C1–H4, C2–C3; formed C3–H4
Ea = 355 ± 2 kJ/mol, reaction energy +60 ± 2 kJ/mol

O=[C:1]1[CH2:2]CC=NC[CH2:3]1>>O=[C:1]=[CH:2]C/C=N\C[CH3:3]
broken C1–C3, C2–H4; formed C3–H4
Ea = 386 ± 2 kJ/mol, reaction energy +102 ± 2 kJ/mol

CO[CH:4]=[CH2:3].N[CH2:1]C(F)=[O:2]>>CO[CH:4]([O:2]/C(F)=[CH:1]\N)[CH3:3]
broken C1–H5; formed O2–C4, H5–C3
Ea = 166 ± 3 kJ/mol, reaction energy +12 ± 3 kJ/mol

CO[CH:4]=[CH2:3].N[CH2:1]C(F)=[O:2]>>CO[CH2:4][CH2:3][O:2]/C(F)=[CH:1]\N
broken C1–H5; formed O2–C3, H5–C4
Ea = 212 ± 3 kJ/mol, reaction energy +54 ± 3 kJ/mol

CO[CH:4]=[CH2:3].N[CH2:1]C(F)=[O:2]>>CO[CH2:4][CH2:3][O:2]/C(F)=[CH:1]/N
broken C1–H5; formed O2–C3, H5–C4
Ea = 215 ± 3 kJ/mol, reaction energy +57 ± 3 kJ/mol

CO[CH:3]=[CH2:2].O=C(F)C[NH2:1]>>CO[CH:3]([NH:1]CC(=O)F)[CH3:2]
broken N1–H4; formed N1–C3, H4–C2
Ea = 232 ± 3 kJ/mol, reaction energy -87 ± 3 kJ/mol

CO[CH:3]=[CH2:2].O=C(F)C[NH2:1]>>CO[CH2:3][CH2:2][NH:1]CC(=O)F
broken N1–H4; formed N1–C2, H4–C3
Ea = 254 ± 3 kJ/mol, reaction energy -58 ± 3 kJ/mol

COC=[CH2:3].NC[C:1](F)=[O:2]>>CO/C=[CH:3]\[C:1](F)(CN)[OH:2]
broken C3–H4; formed C1–C3, O2–H4
Ea = 258 ± 3 kJ/mol, reaction energy -24 ± 3 kJ/mol